Calculated reactions, lowest barriers found (gas phase, no zero-point energy; closed-shell steps only; from a machine-learned potential, ±0.6 kcal/mol)

reactant: CCC(CC)=C(C)C#N
product: [C-]#[N+]C(C)=C(CC)CC
reaction energy: 22 kcal/mol
barrier: 57 kcal/mol

reactant: CCC(CC)=C(C)C#N
product: CC[C@H]1[C@@H](C)[C@]1(C)C#N
reaction energy: 9 kcal/mol
barrier: 72 kcal/mol